Isomers by computed energy, kcal/mol (gas phase, electronic energies; best shapes found; machine-learned potential, ±0.6 kcal/mol)

C/C=C1/OC=NC1=O < C/C=C1\O\C1=N\C=O < CC1OC2=C1OC=N2
0.0, 49.7, 60.0

---

CC(=O)CC(N)N[SiH3] < C[C@@H]1C[C@H](N)NO[SiH2]1 < C[C@]1([SiH3])C[C@H](N)NO1 < C=C([SiH3])CC(N)NO
0.0, 17.8, 54.5, 61.4

---

CO[C@H]1NC=NC[C@@H]1N < CO[C@]1(N)C=NC[C@@H]1N < COC1=C(N)CNC1N < CO[C@]12N[C@H]1NC[C@@H]2N < CO[C@]1(N)[C]NC[C@@H]1N < CO[C@@]1([C@@H](N)CN)C=N1 < CONC1=CNCC1N
0.0, 5.0, 9.7, 22.5, 34.1, 41.9, 46.0

---

C=C(CCOC)C(C)=N < C=C1C[C@H](OC)[C@@]1(C)N < CO[C@H]1C[C@]2(C)N[C@]12C
0.0, 8.0, 17.0

---

N#CC(=O)CCC=O < C=C(C)OC(=O)C#N < C=CCOC(=O)C#N < N=C1C(=O)O[C@H]2C[C@@H]12 < N#CC(=O)OC1CC1
0.0, 3.3, 6.1, 8.1, 13.0

---

FC1CSNCO1 < FC1COCNS1 < FCC1OCNS1 < OCNS/C=C/F
0.0, 3.5, 3.9, 13.2

---

C=C(Cl)C(C)=O < C=C(O)C(=C)Cl < C=C(O)/C=C\Cl < OC1=C(Cl)CC1 < C=C1CC1(O)Cl
0.0, 10.0, 10.5, 15.8, 35.1

---

CC=C=N/C(C)=C\C(C)Cl < CC#CN/C(C)=C\C(C)Cl < CC#CN1[C@H]([C@H](C)Cl)[C@H]1C < C=C=C1N[C@]1(C)C[C@H](C)Cl
0.0, 9.9, 26.3, 28.5

---

N=CC(=O)/N=C\O < O=C1CNOC=N1 < OC12CN1OC=N2
0.0, 36.3, 54.5

---

CC(=O)/C(S)=C(\C)CC(S)Cl < CC(=O)/C(S)=C(\C)C(C)(S)Cl < C/C(O)=C(\S)C(C)(C)C(=S)Cl < C/C(O)=C(\S)[C@]1(C)C[C@@]1(S)Cl
0.0, 5.1, 7.3, 15.5